Calculated relative energies of isomers, kcal/mol (gas phase, electronic energies; best shapes found; ±0.5 kcal/mol)

CC1=CC(=S)NC1  0.0
Cc1c[nH]c(S)c1  1.0
CC1=CC(S)=NC1  10.5
C=C(C)CN=C=S  16.5
CC1C=NC(S)=C1  18.2
C=C1C=C(S)NC1  21.8

N#CC1=C(F)C=COC(Br)=N1  0.0
N#C[C@@]1(N=C=O)[C@@H]2[C@H](Br)[C@@]21F  21.6
N#C/C(=N/C(=O)Br)C1(F)C=C1  24.7
N#C[C@@]12N=C(Br)O[C@H]3[C@@H]1[C@]32F  30.9
O=C(Br)N=C=C=NC1C=C1F  81.1

C=NC(=O)/C=C\C#CC(=C)C  0.0
C=NC1=CC=C=C(C(=C)C)O1  20.8
C=N[C@@]12C=CC3=C(O1)[C@@]3(C)C2  46.7

CC[C@@]1(C)C[C@H](C)C[C@H]1O  0.0
CO[C@@H]1C[C@@H](C)CC1(C)C  8.8
C=CCC(OC)C(C)(C)C  27.1
C=C(C)CC(C)CCOC  27.4

C#C/C(O)=C\SC  0.0
CSC1C=C1C=O  10.9
CSC1C=C1[C]O  59.9

C/N=C(/C)SOC  0.0
C=NC(C)SOC  7.3
C=NCCSOC  9.0
COSC1CN1C  23.0